Calculated reaction path (electronic energies, gas phase; from a machine-learned potential, ±0.5 kcal/mol)

COC1(F)C=CC1 → C=C/C=C(/F)OC (ring opening)

Start (Å)
C -0.99 1.49 1.06
O -1.23 0.37 0.21
C -0.15 0.03 -0.56
F 0.16 1.10 -1.39
C -0.29 -1.28 -1.29
C 0.79 -1.79 -0.69
C 1.11 -0.55 0.13
H -0.93 2.41 0.48
H -1.83 1.54 1.75
H -0.07 1.35 1.63
H -1.02 -1.63 -2.00
H 1.28 -2.75 -0.75
H 2.04 -0.04 -0.12
H 1.02 -0.67 1.21

Saddle point (Å), 37.8 kcal/mol above the start
C -0.82 1.65 0.96
O 0.05 1.31 -0.11
C 0.84 0.25 0.11
F 1.67 0.48 1.16
C 1.32 -0.55 -0.95
C 0.25 -1.34 -1.28
C -0.60 -1.41 -0.14
H -1.54 0.84 1.10
H -0.27 1.82 1.88
H -1.33 2.56 0.66
H 2.34 -0.56 -1.32
H 0.04 -1.80 -2.24
H -0.17 -1.76 0.78
H -1.68 -1.51 -0.23

Product (Å), -4.8 kcal/mol from the start
C -0.21 1.22 1.95
O -0.13 0.96 0.54
C 0.97 0.35 0.13
F 2.09 0.82 0.71
C 1.05 -0.61 -0.79
C -0.07 -1.25 -1.47
C -1.35 -0.87 -1.49
H -0.08 0.30 2.51
H 0.55 1.94 2.25
H -1.20 1.63 2.12
H 2.05 -0.93 -1.04
H 0.20 -2.14 -2.03
H -1.69 0.02 -0.97
H -2.08 -1.45 -2.03

Changing bonds at start, saddle and product (Å; atoms numbered as listed): C3-C7 1.56, 2.21, 3.08


C=C1ON2[C@H](N)[C@@]2(O)O1 → C=C1ONC(O)(C=N)O1

Start (Å)
C -0.84 2.46 -1.28
C -0.51 1.44 -0.51
O -1.40 0.63 0.15
N -0.68 -0.38 0.86
C 0.05 -1.30 -0.15
N 0.36 -2.61 0.25
C 0.71 -0.15 0.46
O 1.72 -0.33 1.34
O 0.77 1.04 -0.25
H -0.07 3.04 -1.76
H -1.88 2.72 -1.40
H -0.32 -1.18 -1.16
H 0.86 -2.62 1.13
H -0.46 -3.20 0.32
H 1.68 0.37 1.99

Saddle point (Å), 40.6 kcal/mol above the start
C -0.66 2.82 -0.88
C -0.56 1.58 -0.43
O -1.52 0.93 0.30
N -0.86 -0.14 0.97
C 0.25 -1.63 -0.38
N 0.83 -2.64 0.18
C 0.40 -0.31 0.27
O 1.26 -0.33 1.31
O 0.48 0.73 -0.69
H 0.12 3.22 -1.50
H -1.52 3.41 -0.63
H -0.39 -1.76 -1.24
H 1.41 -2.40 0.98
H 0.64 -3.59 -0.08
H 0.14 0.05 1.82

Product (Å), -17.5 kcal/mol from the start
C -0.67 2.55 -1.02
C -0.49 1.42 -0.35
O -1.47 0.80 0.39
N -0.81 -0.11 1.27
C 0.16 -1.65 -0.36
N 0.97 -2.62 -0.27
C 0.40 -0.45 0.54
O 1.42 -0.66 1.40
O 0.64 0.68 -0.31
H 0.12 2.93 -1.64
H -1.62 3.06 -0.95
H -0.70 -1.59 -1.03
H 1.82 -1.51 1.15
H 0.75 -3.38 -0.90
H -0.50 0.45 2.07

Changing bonds at start, saddle and product (Å; atoms numbered as listed): N4-C5 1.55, 2.29, 2.44; N6-H13 1.01, 1.02, 1.99; O8-H15 0.96, 1.29, 2.31; N4-H15 2.72, 1.33, 1.02; O8-H13 2.45, 2.10, 0.97


C[C@@H]1ON[C@@]1(N)O → CC1ONC1=O.N (loss of ammonia)

Start (Å)
C -0.45 -1.62 0.62
C -0.51 -0.59 -0.47
O 0.45 -0.82 -1.52
N 0.80 0.62 -1.56
C 0.08 0.80 -0.27
N 1.05 1.04 0.76
O -0.88 1.80 -0.24
H -1.15 -1.36 1.42
H 0.56 -1.70 1.03
H -0.74 -2.60 0.23
H -1.52 -0.51 -0.89
H 0.18 1.00 -2.27
H 0.71 0.74 1.67
H 1.91 0.56 0.54
H -0.45 2.58 0.11

Saddle point (Å), 37.6 kcal/mol above the start
C -0.54 -1.56 0.67
C -0.57 -0.62 -0.51
O 0.46 -0.90 -1.48
N 0.76 0.55 -1.63
C -0.05 0.81 -0.41
N 0.92 1.13 0.73
O -0.80 1.90 -0.31
H -1.26 -1.23 1.42
H 0.45 -1.61 1.10
H -0.83 -2.56 0.36
H -1.55 -0.60 -0.99
H 0.17 0.84 -2.41
H 0.80 0.56 1.57
H 1.89 1.15 0.43
H 0.19 2.09 0.61

Product (Å), 0.1 kcal/mol from the start
C -0.89 -1.43 0.47
C -0.97 -0.69 -0.84
O 0.16 -0.93 -1.73
N 0.57 0.47 -1.61
C -0.58 0.78 -0.85
N 1.52 0.94 1.48
O -0.99 1.82 -0.43
H -1.74 -1.15 1.09
H 0.03 -1.18 0.99
H -0.95 -2.50 0.28
H -1.91 -0.87 -1.38
H 0.66 0.90 -2.52
H 2.21 1.16 2.19
H 2.01 0.86 0.60
H 0.92 1.75 1.40

Changing bonds at start, saddle and product (Å; atoms numbered as listed): C5-N6 1.43, 1.53, 3.15; O7-H15 0.96, 1.37, 2.65; N6-H15 2.25, 1.21, 1.01